Easiest computed reactions found for C=NC, by partner (electronic energies, gas phase; relative to the pair in contact; products in contact; from a machine-learned potential, ±0.5 kcal/mol)

barrier and reaction energy in kcal/mol
methoxide → C=N[CH2-].CO   4   0
hydroxide → C=N[CH2-].O   5   -3
hydroperoxide ion → C=N[CH2-].OO   10   5
dihydrogen phosphate → CNCOP(=O)([O-])O   15   -9
azide ion → CN1C[N-]N=N1   31   17
nitrite → C=NCN=O.[OH-]   43   31